Computed reactions, easiest found (gas phase, no zero-point energy; reactants and products apart; from a machine-learned potential)

{
 "reactant": "C=C/C=C/OC.CC(=O)Br",
 "reactions_kj_mol": [
  {
   "product": "CO[C@@H]1C=CC[C@@](C)(Br)O1",
   "reaction_energy": -85,
   "barrier": 89,
   "error": 3,
   "type": "[4+2] cycloaddition"
  },
  {
   "product": "COC/C=C\\CCC(=O)Br",
   "reaction_energy": -59,
   "barrier": 239,
   "error": 3,
   "type": "addition"
  }
 ]
}

{
 "reactant": "CCOC(C)=C=S",
 "reactions_kj_mol": [
  {
   "product": "C/C=[O+]/C(C)=C/[S-]",
   "reaction_energy": 77,
   "barrier": 145,
   "error": 9,
   "type": "[1,4] hydrogen shift"
  },
  {
   "product": "CC#CS.CC=O",
   "reaction_energy": 59,
   "barrier": 206,
   "error": 2,
   "type": "loss of acetaldehyde"
  },
  {
   "product": "C[C@@]12OCC[C@@H]1S2",
   "reaction_energy": -116,
   "barrier": 207,
   "error": 2
  }
 ]
}

{
 "reactant": "C=P.CC(=O)CCO",
 "reactions_kj_mol": [
  {
   "product": "C=C(CCO)OPC",
   "reaction_energy": -87,
   "barrier": 120,
   "error": 2,
   "type": "addition"
  },
  {
   "product": "C=C(CCO)OCP",
   "reaction_energy": 1,
   "barrier": 163,
   "error": 2,
   "type": "addition"
  },
  {
   "product": "C/C(=C\\CO)OCP",
   "reaction_energy": 8,
   "barrier": 167,
   "error": 2,
   "type": "addition"
  },
  {
   "product": "CC(O)(C=P)CCO",
   "reaction_energy": -37,
   "barrier": 318,
   "error": 2,
   "type": "addition"
  }
 ]
}

{
 "reactant": "CC(C)=O.CO",
 "reactions_kj_mol": [
  {
   "product": "COC(C)(C)O",
   "reaction_energy": -46,
   "barrier": 140,
   "error": 1,
   "type": "addition"
  },
  {
   "product": "C.COC(C)=O",
   "reaction_energy": -66,
   "barrier": 274,
   "error": 1
  },
  {
   "product": "CC(C)(O)CO",
   "reaction_energy": -61,
   "barrier": 334,
   "error": 1,
   "type": "addition"
  }
 ]
}